Calculated reactions and barriers (electronic energies, gas phase; products apart; closed-shell steps only; from a machine-learned potential, ±3 kJ/mol)

reactant: C[N:1]1[C:2](=O)[C:3](C)(C)[C:4]1=O
product: C[C:3](C)=[C:2]=O.C[N:1]=[C:4]=O
bonds: broken N1-C2, C3-C4
reaction energy: 152 kJ/mol
barrier: 234 kJ/mol

reactant: C[N:1]1C(=[O:4])[C:3](C)(C)[C:2]1=O
product: C/[N:1]=C1/[C:3](C)(C)[O:4]1.[O+]#[C-:2]
bonds: broken N1-C2, C2-C3; formed C3-O4
reaction energy: 212 kJ/mol
barrier: 308 kJ/mol

reactant: CC1(C)C(=O)[N:2]([CH3:1])C1=[O:3]
product: CC1(C)C(=O)[N:2]=C1[O:3][CH3:1]
bonds: broken C1-N2; formed C1-O3
reaction energy: 118 kJ/mol
barrier: 349 kJ/mol

reactant: CN1C(=O)C(C)([CH3:3])[C:1]1=[O:2]
product: CN1C(=O)[C@@]2(C)[C@:1]1([OH:2])[CH2:3]2
bonds: broken C3-H4; formed C1-C3, O2-H4
reaction energy: 175 kJ/mol
barrier: 376 kJ/mol

reactant: C[N:1]1C(=O)[C:3](C)([CH3:4])[C:2]1=O
product: C[N:1]1C(=O)[C:3]1(C)[C:2](=O)[CH3:4]
bonds: broken N1-C2, C3-C4; formed N1-C3, C2-C4
reaction energy: 173 kJ/mol
barrier: 396 kJ/mol

reactant: C[N:1]1C(=[O:2])[C:3](C)([CH3:4])[C:5]1=O
product: C/[N:1]=C(\[O:2][CH3:4])[C:3](C)=[C:5]=O
bonds: broken N1-C5, C3-C4; formed O2-C4
reaction energy: 187 kJ/mol
barrier: 491 kJ/mol